Easiest reactions found, calculated (electronic energies, gas phase; products apart; from a machine-learned potential, ±0.7 kcal/mol)

reaction, barrier, reaction energy (kcal/mol)
COC(=C=NC(C)C)C=O>>C=CC.COC(C#N)C=O,39.1,+5.1
COC(=C=NC(C)C)C=O>>CO/C([C]N=C(C)C)=C/O,49.1,+19.2